Easiest reactions found, calculated (electronic energies, gas phase; closed-shell steps only)

product, barrier, reaction energy (kJ/mol)

CN[C@@H]1COC[C@H](C)[C@H]1C
CN[C@H](C)[C@H](C)[C@@H](C)C=O	396 ± 9	5 ± 3
C/N=C/[C@H](C)[C@@H](C)COC	447 ± 3	63 ± 3